Loss of acetic acid, calculated barrier (electronic energies, gas phase; machine-learned potential, ±0.7 kcal/mol)

barrier in kcal/mol
C=C(O)O[C@@](O)(F)[C@H](C)Cl | CC(=O)O.CC(Cl)C(=O)F | 19.3
CC(=O)OC(N)OC(C)=S | CC(=O)O.CC(=S)OC=N | 26.3
CC(=O)OCNC(N)(Cl)CN | C=NC(N)(Cl)CN.CC(=O)O | 28.7
CC(O)(C#N)O[SiH3] | CC(=O)O.N#C[SiH3] | 42.0